Loss of isocyanic acid: 7 computed examples (gas phase, no zero-point energy; products apart; closed-shell steps only; ±0.6 kcal/mol)

barrier, reaction energy in kcal/mol
CCC(N=O)C(=N)O → CC/C=[NH+]\[O-].N=C=O: 35.1, -2.1
CC1(N)CONC1=O → CC(=N)CO.N=C=O: 49.2, -23.6
N#COC1(Cl)CB(O)ON1 → N=C=O.OB1CC(Cl)=NO1: 9.5, -19.1
CCC(N=O)C(=N)O → CC/C=[NH+]/[O-].N=C=O: 36.8, +0.4
CCC(N=O)C(=N)O → CC/C=N\O.N=C=O: 35.0, -11.6
CCC(C(N)=O)N1CC1 → CCCN1CC1.N=C=O: 105.7, +19.8
N#COC1(Cl)CB(O)ON1 → N=C=O.OB1C=C(Cl)NO1: 19.3, -15.3